Calculated start, saddle point and product (gas phase, no zero-point energy; from a machine-learned potential, ±0.6 kcal/mol)

CCC(CCl)[SiH2]C1=NC1 → [C-]#[N+]C[SiH2]C(CC)CCl

21
reactant, positions in Å
C 0.118 2.656 0.480
C 0.558 1.287 -0.024
C -0.052 0.117 0.760
C 0.305 0.113 2.237
Cl 2.059 -0.184 2.486
Si 0.356 -1.519 -0.067
C -0.712 -1.629 -1.588
N -1.562 -0.925 -2.209
C -1.225 -2.287 -2.793
H 0.466 2.844 1.495
H -0.968 2.743 0.470
H 0.524 3.445 -0.152
H 0.272 1.185 -1.073
H 1.647 1.211 0.014
H -1.145 0.206 0.711
H -0.211 -0.680 2.771
H 0.090 1.062 2.720
H 1.754 -1.614 -0.518
H 0.022 -2.667 0.799
H -1.993 -3.044 -2.711
H -0.640 -2.285 -3.702

21
transition state, 26.3 kcal/mol above the reactant
C 0.116 2.607 1.039
C 0.514 1.432 0.155
C -0.133 0.106 0.564
C 0.258 -0.362 1.955
Cl 2.005 -0.773 2.034
Si 0.178 -1.261 -0.700
C -0.758 -0.507 -2.229
N -1.384 -0.983 -3.197
C -1.009 -2.145 -2.328
H 0.460 2.478 2.065
H -0.969 2.729 1.059
H 0.549 3.534 0.667
H 0.235 1.648 -0.878
H 1.600 1.315 0.167
H -1.223 0.250 0.592
H -0.272 -1.268 2.237
H 0.095 0.398 2.714
H 1.529 -1.257 -1.282
H -0.024 -2.516 0.076
H -1.848 -2.600 -1.826
H -0.258 -2.786 -2.772

21
product, -15.4 kcal/mol relative to the reactant
C 0.112 2.304 1.150
C 0.543 1.173 0.225
C -0.120 -0.175 0.545
C 0.153 -0.662 1.960
Cl 1.889 -1.058 2.184
Si 0.351 -1.488 -0.722
C -1.061 0.893 -3.199
N -1.006 -0.187 -2.751
C -0.902 -1.474 -2.149
H 0.431 2.131 2.178
H -0.972 2.421 1.146
H 0.551 3.247 0.830
H 0.303 1.444 -0.805
H 1.627 1.053 0.269
H -1.210 -0.047 0.476
H -0.393 -1.576 2.182
H -0.086 0.085 2.710
H 1.689 -1.246 -1.289
H 0.269 -2.843 -0.138
H -1.887 -1.763 -1.781
H -0.614 -2.196 -2.913

Changing bonds at start, saddle and product (Å; atoms numbered as listed): Si6-C7 1.86, 1.94, 3.71; C7-C9 1.47, 1.66, 2.59; Si6-C9 3.24, 2.20, 1.90


C/N=C(/O)N(C)N → CNC(=O)N(C)N ([1,3] hydrogen shift)

16
reactant, positions in Å
C 1.033 1.699 0.855
N 1.530 0.579 0.083
C 0.779 -0.415 -0.141
O 1.311 -1.515 -0.735
N -0.576 -0.563 0.172
C -1.479 0.371 -0.486
N -1.117 -1.875 0.131
H 1.854 2.095 1.448
H 0.211 1.425 1.521
H 0.695 2.503 0.198
H 2.247 -1.307 -0.827
H -2.437 0.333 0.022
H -1.079 1.379 -0.427
H -1.625 0.111 -1.539
H -0.728 -2.381 -0.657
H -0.815 -2.354 0.968

16
transition state, 27.8 kcal/mol above the reactant
C 0.954 0.607 -1.871
N 0.167 1.291 -0.873
C -0.554 0.790 0.106
O -1.344 1.735 0.517
N -0.585 -0.448 0.657
C 0.624 -1.249 0.740
N -1.434 -0.627 1.779
H 1.064 1.269 -2.725
H 0.469 -0.310 -2.216
H 1.956 0.360 -1.515
H -0.685 2.239 -0.459
H 1.171 -1.197 -0.194
H 1.267 -0.907 1.554
H 0.337 -2.278 0.927
H -2.367 -0.794 1.423
H -1.481 0.257 2.276

16
product, -17.3 kcal/mol relative to the reactant
C 0.678 0.435 -1.877
N 0.306 1.297 -0.768
C -0.546 0.948 0.244
O -1.249 1.770 0.808
N -0.555 -0.408 0.587
C 0.732 -1.037 0.870
N -1.482 -0.724 1.619
H 0.429 0.922 -2.817
H 0.127 -0.499 -1.817
H 1.745 0.212 -1.877
H 0.239 2.280 -0.964
H 1.465 -0.765 0.119
H 1.100 -0.733 1.852
H 0.599 -2.115 0.868
H -2.348 -0.985 1.165
H -1.679 0.145 2.110

Bond lengths, start to saddle to product (Å; atoms in order): O4-H11 0.96, 1.28, 2.37; N2-H11 2.21, 1.34, 1.00


C=CC(F)(CO)SNNC → C=CC(F)(S)CO.CN=N

21
reactant, positions in Å
C -0.613 1.734 -1.256
C -0.551 0.408 -1.323
C -0.865 -0.496 -0.180
F -1.210 0.252 0.933
C -2.027 -1.439 -0.477
O -3.184 -0.661 -0.696
S 0.531 -1.596 0.221
N 1.895 -0.602 -0.024
N 2.594 -0.150 1.126
C 1.941 1.027 1.680
H -0.382 2.336 -2.123
H -0.896 2.237 -0.345
H -0.264 -0.094 -2.237
H -2.149 -2.109 0.377
H -1.773 -2.033 -1.358
H -3.950 -1.195 -0.488
H 2.545 -1.075 -0.632
H 2.600 -0.886 1.825
H 0.896 0.852 1.948
H 2.492 1.332 2.568
H 1.984 1.826 0.943

21
transition state, 31.1 kcal/mol above the reactant
C -0.549 1.437 -1.491
C -0.547 0.112 -1.596
C -0.573 -0.854 -0.456
F -0.571 -0.113 0.755
C -1.840 -1.692 -0.433
O -2.964 -0.827 -0.406
S 0.843 -1.968 -0.518
N 2.559 -0.015 0.336
N 1.995 0.245 1.426
C 1.578 1.590 1.765
H -0.507 2.058 -2.374
H -0.600 1.927 -0.530
H -0.510 -0.365 -2.568
H -1.798 -2.328 0.452
H -1.839 -2.322 -1.325
H -3.749 -1.367 -0.311
H 2.622 -1.039 0.239
H 1.630 -0.526 1.987
H 0.491 1.613 1.793
H 1.985 1.847 2.740
H 1.959 2.255 0.999

21
product, 2.9 kcal/mol relative to the reactant
C -0.930 1.212 -0.807
C -0.941 -0.113 -0.905
C -1.058 -1.039 0.264
F -1.291 -0.304 1.412
C -2.190 -2.040 0.107
O -3.380 -1.326 -0.146
S 0.465 -2.012 0.474
N 2.989 0.914 -0.919
N 2.469 0.791 0.201
C 2.595 1.988 1.021
H -0.831 1.826 -1.688
H -1.031 1.701 0.150
H -0.853 -0.607 -1.864
H -2.250 -2.620 1.030
H -1.943 -2.712 -0.720
H -4.124 -1.885 0.083
H 2.828 0.027 -1.416
H 1.275 -0.934 0.493
H 1.588 2.349 1.225
H 3.043 1.702 1.971
H 3.186 2.752 0.518

Changing bonds at start, saddle and product (Å; atoms numbered as listed): S7-N8 1.70, 2.74, 4.11; N9-H18 1.02, 1.02, 2.12; S7-H18 2.71, 3.00, 1.35